Easiest reactions found, calculated (gas phase, no zero-point energy; machine-learned potential, ±0.6 kcal/mol)

reaction, reaction energy, barrier (kcal/mol)
N#CC#C/N=C1\BN1>>N#CC#C[N+]#C[BH-]=N  18.5  24.8
N#CC#C/N=C1\BN1>>N#CC#CNC1=NB1  -2.0  52.5
N#CC#C/N=C1\BN1>>N#CC(=[BH-]C#[NH+])C#N  -31.6  59.2
N#CC#C/N=C1\BN1>>N#CC=C=NC1=BN1  51.9  89.0